Computed barriers and reaction energies (electronic energies, gas phase; machine-learned potential, ±0.4 kcal/mol)

reactant: S/[CH:2]=C\N=C/[OH:1]
product: S[CH2:2]/C=N\C=[O:1]
bonds: broken O1–H3; formed C2–H3
barrier: 31.4 kcal/mol
reaction energy: -0.3 kcal/mol

reactant: O/[CH:1]=N\C=C/[SH:2]
product: O[CH2:1]/N=C\C=[S:2]
bonds: broken S2–H3; formed C1–H3
barrier: 37.4 kcal/mol
reaction energy: 15.0 kcal/mol